Computed activation energies (gas phase, no zero-point energy; closed-shell steps only; from a machine-learned potential, ±3 kJ/mol)

reactant: C/C=C/B(O)CF
product: C/C=C/B(F)CO
barrier: 237 kJ/mol

reactant: C/C=C/B(O)CF
product: C=CC.O=BCF
barrier: 272 kJ/mol

reactant: C/C=C/B(O)CF
product: CCC1OB1CF
barrier: 316 kJ/mol

* * *

reactant: C/C(=C\C(C)N)SC(O)O
product: CC(=S)CC(C)N.O=CO
barrier: 113 kJ/mol

reactant: C/C(=C\C(C)N)SC(O)O
product: C/C(=C\C(C)N)SC=O.O
barrier: 185 kJ/mol

reactant: C/C(=C\C(C)N)SC(O)O
product: C/C=C\C(C)N.OC(O)=S
barrier: 371 kJ/mol